Computed activation energies (electronic energies, gas phase; relative to separate molecules; closed-shell steps only; machine-learned potential, ±0.7 kcal/mol)

Start: CNCC(C)(NC)OOC
* C/N=C(\C)CNC.COO, Ea = 49 kcal/mol
* CN.CN/C=C(\C)OOC, Ea = 76 kcal/mol
* C.C/N=C(/CNC)OOC, Ea = 99 kcal/mol


Start: C=COCl.SCCS
* CC(OCl)SCCS, Ea = 47 kcal/mol


Start: C#C[B-](=C)C#[O+].C1CC12OP2
* C#CB1CPOC2(CC2)C1=O, Ea = 26 kcal/mol
* C#C[B-]1(C#[O+])CPOC12CC2, Ea = 28 kcal/mol
* C#C[B-](=C)/C=[O+]/P1OC12CC2, Ea = 40 kcal/mol
* C#CB1CCC2(CC1=O)OP2, Ea = 53 kcal/mol


Start: C#CC(C)CC.C=CN1C=C1C
* C=CN1CC1(C)C=C=C(C)CC, Ea = 22 kcal/mol


Start: C#CC[SiH2]Cl
* C=C=C[SiH2]Cl, Ea = 41 kcal/mol
* Cl/C=C1/C[SiH2]1, Ea = 77 kcal/mol
* C#CC=[SiH2].Cl, Ea = 79 kcal/mol


Start: C[C+](Br)CC(C)(C)C
* C[C+](C)CC(C)(C)Br, Ea = 34 kcal/mol
* CCC(C)(Br)[C+](C)C, Ea = 39 kcal/mol